Computed reactions, easiest found (gas phase, no zero-point energy; reactants and products apart; closed-shell steps only; from a machine-learned potential)

CCC/N=C(\C)C=N
1. C=C.C=NC(C)C=N; energy change 141 ± 2 kJ/mol, activation energy 262 ± 2 kJ/mol
2. CCCNC(C)=C=N; energy change 76 ± 2 kJ/mol, activation energy 289 ± 2 kJ/mol


CNNC1=CS1
1. CN[NH+]=C=C[S-]; energy change -32 ± 2 kJ/mol, activation energy 23 ± 2 kJ/mol
2. C[NH+]1C=C([S-])N1; energy change -22 ± 2 kJ/mol, activation energy 87 ± 2 kJ/mol
3. S=C1CCNN1; energy change -267 ± 2 kJ/mol, activation energy 138 ± 2 kJ/mol
4. CNSC=C=N; energy change -176 ± 2 kJ/mol, activation energy 157 ± 9 kJ/mol


C=C1N[SiH]1C.S/C=C\CS
1. C[Si@H]1N[C@@]1(C)[C@H](C=S)CS; energy change -124 ± 3 kJ/mol, activation energy 65 ± 3 kJ/mol
2. C[SiH]1N=C1CC(CS)CS; energy change -127 ± 3 kJ/mol, activation energy 109 ± 3 kJ/mol
3. C=C1N[Si@]1(C)[C@H](S)CCS; energy change -133 ± 3 kJ/mol, activation energy 139 ± 3 kJ/mol
4. C=C1N(C(CS)CS)[SiH]1C; energy change -92 ± 3 kJ/mol, activation energy 202 ± 3 kJ/mol


C[C@H](F)[C@H](C)C=O
1. C/C=C/O.C=CF; energy change 151 ± 2 kJ/mol, activation energy 261 ± 2 kJ/mol
2. C/C=C(\C)F.C=O; energy change 123 ± 2 kJ/mol, activation energy 328 ± 2 kJ/mol


CCC1=NCC(=O)O1
1. CC=C=NCC(=O)O; energy change 122 ± 2 kJ/mol, activation energy 251 ± 2 kJ/mol
2. CCC(=O)/N=C\C=O; energy change 113 ± 2 kJ/mol, activation energy 258 ± 2 kJ/mol
3. CCc1[nH+]cc([O-])o1; energy change 88 ± 2 kJ/mol, activation energy 271 ± 2 kJ/mol
4. CCc1ncc(O)o1; energy change 61 ± 2 kJ/mol, activation energy 338 ± 2 kJ/mol


CN(C(=S)CN)C(=S)CN
1. CN1C(=S)C[NH2+]C1([S-])CN; energy change -36 ± 3 kJ/mol, activation energy 15 ± 3 kJ/mol
2. CN1C(=S)[C@H](N)S[C@@H]1CN; energy change -92 ± 3 kJ/mol, activation energy 136 ± 3 kJ/mol
3. CN1C(=S)CNSC1CN; energy change -16 ± 3 kJ/mol, activation energy 234 ± 3 kJ/mol


NNC1=C=C(N)C(O)(S)SS1
1. NNC1=CC(N)(C(O)=S)SS1; energy change -144 ± 3 kJ/mol, activation energy 93 ± 3 kJ/mol
2. N/N=C1/C=C(N)C(O)(S)SS1; energy change -160 ± 3 kJ/mol, activation energy 124 ± 3 kJ/mol
3. NNC(=C=C(N)C(=O)S)SS; energy change -58 ± 3 kJ/mol, activation energy 135 ± 9 kJ/mol
4. NNC(=C=C(N)C(O)=S)SS; energy change -50 ± 3 kJ/mol, activation energy 150 ± 4 kJ/mol
5. NNC1=C=C(N)C(=O)SS1.S; energy change 0 ± 3 kJ/mol, activation energy 165 ± 3 kJ/mol
6. NC#CC(=S)NN.OC(=S)S; energy change 19 ± 3 kJ/mol, activation energy 186 ± 3 kJ/mol


CCC(N)(F)NO
1. CC/C(N)=[NH+]\[O-].F; energy change 87 ± 2 kJ/mol, activation energy 76 ± 2 kJ/mol
2. CC/C(N)=N/O.F; energy change 7 ± 2 kJ/mol, activation energy 117 ± 2 kJ/mol
3. CC/C(F)=N\O.N; energy change 60 ± 2 kJ/mol, activation energy 259 ± 2 kJ/mol


OCC1(P)CS1.S=C1N2CC12S
1. OCC1([PH2]=[N+]2CC(S)=C2[S-])CS1; energy change -109 ± 4 kJ/mol, activation energy 47 ± 4 kJ/mol
2. OC[C@]1(PN2C[C@@]2(S)C=S)CS1; energy change -164 ± 4 kJ/mol, activation energy 194 ± 4 kJ/mol


C/C=C/OC(C)(O)CS
1. CC(=O)CS.CCC=O; energy change 17 ± 3 kJ/mol, activation energy 152 ± 3 kJ/mol
2. C/C=C/O.CC(=O)CS; energy change 54 ± 3 kJ/mol, activation energy 197 ± 3 kJ/mol
3. C=C(O)CS.CCC=O; energy change 61 ± 3 kJ/mol, activation energy 219 ± 3 kJ/mol
4. C/C=C/O/C(C)=C/S.O; energy change 90 ± 3 kJ/mol, activation energy 295 ± 3 kJ/mol
5. C=C(CS)O/C=C/C.O; energy change 95 ± 3 kJ/mol, activation energy 298 ± 3 kJ/mol


N#CC=S.O/C=N\C1CS1
1. N#CCSN(C=O)C1CS1; energy change -120 ± 3 kJ/mol, activation energy 118 ± 3 kJ/mol
2. O[C@H]1N=C=CSN1[C@H]1CS1; energy change 97 ± 3 kJ/mol, activation energy 124 ± 3 kJ/mol
3. N=C(C=S)N(C=O)C1CS1; energy change -81 ± 3 kJ/mol, activation energy 148 ± 3 kJ/mol
4. O[C@H](N=C=C=S)N[C@@H]1CS1; energy change 87 ± 9 kJ/mol, activation energy 161 ± 9 kJ/mol
5. N=C(C=S)C(O)/N=C1\CS1; energy change -10 ± 3 kJ/mol, activation energy 205 ± 3 kJ/mol
6. N=C=CSO/C=N\C1CS1; energy change 62 ± 3 kJ/mol, activation energy 222 ± 3 kJ/mol


C/N=C1/SCN2NN12
1. C=NC1=NNNCS1; energy change -118 ± 2 kJ/mol, activation energy 307 ± 2 kJ/mol